Isomers, calculated energies in eV (gas phase, electronic energies; best shapes found; machine-learned potential)

CC1CCCC1=S < CC1=C(S)CCC1 < CC1CCC=C1S < S[C@]12CCC[C@H]1C2 < C=CCCCC=S
0.00, 0.02 ± 0.02, 0.14 ± 0.02, 0.64 ± 0.02, 1.05 ± 0.02

O=C1CC(c2ccco2)C(=O)N1 < O=C1C/C(=C2/C=CCO2)C(=O)N1 < O=C1CC(c2ccco2)=C(O)N1 < O=C1N=C(O)CC1c1ccco1 < O=C1CC(c2ccco2)C(O)=N1 < O=C=NC(=O)CCc1ccco1 < CC(C(=O)N=C=O)c1ccco1 < N=C1OC(=O)CC1c1ccco1 < O=C1C[C@@]2(C(=O)N1)[C@H]1C=CO[C@H]12 < O=C=NC(=O)C/C=C1/C=CCO1 < NC(=O)C(C=C=O)c1ccco1
0.00, 0.22 ± 0.04, 0.64 ± 0.04, 0.69 ± 0.04, 0.71 ± 0.04, 0.74 ± 0.04, 0.78 ± 0.04, 0.79 ± 0.04, 0.93 ± 0.04, 1.34 ± 0.04, 1.41 ± 0.04

C=NO[C@]1(CC)NC=N[C@@H]1N < CCC1(C(=N)NC=N)CNO1 < C=NO/C(CC)=C(\N)NC=N < C=NO/C(CC)=C(\[NH3+])[N-]C=N
0.00, 0.66 ± 0.03, 0.69 ± 0.03, 2.32 ± 0.03

CC[C@H](CS)[C@H](C)C(N)=O < CC[C@@H]1CS[C@@](N)(O)[C@H]1C < C[C@H]1[C@@H](CS)CC[C@@]1(N)O
0.00, 0.23 ± 0.03, 0.42 ± 0.03

C[C@H]1CC[C@H](O)[C@H]1C(N)=O < CCC(C)/C(=C/O)C(N)=O < CC[C@H](C)[C@H](C=O)C(N)=O
0.00, 0.24 ± 0.03, 0.35 ± 0.03

CCC(=N)[SiH3] < C/C=C(/N)[SiH3] < NC1([SiH3])CC1 < CCC(N)=[SiH2]
0.00, 0.02 ± 0.02, 0.44 ± 0.02, 0.82 ± 0.02

[C-]#[N+]CC1(Cl)CCPC1=O < O=C1PCC[C@]1(Cl)[C@@H]1C=N1 < OC1=PCC[C@]1(Cl)[C@@H]1C=N1 < ClC1=C(OC2C=N2)PCC1 < O=CP1CC[C@]1(Cl)[C@@H]1C=N1
0.00, 0.88 ± 0.03, 1.05 ± 0.03, 1.64 ± 0.03, 1.69 ± 0.03

O=C1CC(Br)C(=O)N1 < O=C=NC(=O)CCBr < O=C1N=C(O)CC1Br < CC(Br)C(=O)N=C=O ≈ O=C1CC(Br)C(O)=N1 < N=C1OC(=O)CC1Br < O=C1CC(Br)=C(O)N1 < O=C1NC(O)=CC1Br < C=CC(=O)NC(=O)Br < NC(=O)C(Br)C=C=O < NC(=O)CC(Br)=C=O
0.00, 0.65 ± 0.02, 0.68 ± 0.02, 0.69 ± 0.02, 0.69 ± 0.02, 0.77 ± 0.02, 0.94 ± 0.02, 0.97 ± 0.02, 1.03 ± 0.02, 1.31 ± 0.02, 1.58 ± 0.02

CC1=C(O)C([SiH3])C(F)=N1 < C[N+]1=C(F)C([SiH3])C(O)=[C-]1 < C[N+](=C=C[O-])/C(F)=C/[SiH3] < CN(C#CO)/C(F)=C/[SiH3]
0.00, 2.43 ± 0.03, 2.61 ± 0.03, 2.66 ± 0.03

N#CN1CCCOC1 < CC1COCN1C#N < C/C=C/OCN=C=N < C/C=C\OCN=C=N < C=CCOCNC#N < C=CCOCN=C=N < CC12COCN1C2=N
0.00, 0.06 ± 0.02, 0.66 ± 0.02, 0.75 ± 0.02, 0.77 ± 0.02, 0.91 ± 0.02, 1.07 ± 0.02